Easiest reactions found, calculated (gas phase, no zero-point energy; reactants and products apart; from a machine-learned potential)

reaction, barrier, reaction energy (kJ/mol)
C[C@@H]1C=NO[C@H]1Cl -> Cc1cnoc1.Cl | 161 ± 2 | -6 ± 2
C[C@@H]1C=NO[C@H]1Cl -> CC(C=N)C(=O)Cl | 230 ± 9 | -129 ± 2
C[C@@H]1C=NO[C@H]1Cl -> CC(C=O)/C=N\Cl | 241 ± 9 | 10 ± 2
C[C@@H]1C=NO[C@H]1Cl -> CC=C=N.O=CCl | 278 ± 2 | 18 ± 2
C[C@@H]1C=NO[C@H]1Cl -> C[C@H]1ON=C[C@@H]1Cl | 285 ± 2 | 7 ± 2
C[C@@H]1C=NO[C@H]1Cl -> C/C(=C/N=O)CCl | 371 ± 2 | 101 ± 2
C[C@@H]1C=NO[C@H]1Cl -> C/C(=C/Cl)CN=O | 372 ± 2 | 119 ± 2
C=C(C)ONC.NCON=C=O -> C=C(C/C(O)=N\OCN)ONC | 73 ± 4 | -86 ± 4